Computed reactions, easiest found (gas phase, electronic energies; products apart; closed-shell steps only; from a machine-learned potential)

CO[C@@H]1CN[C@H]1CCl
* C=C1NCC1OC.Cl, Ea = 2.77 ± 0.02 eV, ΔE 0.73 ± 0.02 eV  (loss of hydrogen chloride)
* CO.ClCC1C=CN1, Ea = 3.42 ± 0.03 eV, ΔE 0.95 ± 0.02 eV  (loss of methanol)

* * *

C/C=C/N=C/OC#CCO
* C/C=C/N=C/O/C=C1\CO1, Ea = 3.48 ± 0.03 eV, ΔE -0.11 ± 0.03 eV
* C#CO/C=N/C=C/C.C=O, Ea = 3.62 ± 0.03 eV, ΔE 0.87 ± 0.03 eV  (loss of formaldehyde)

* * *

CC1(S)CCNOC1=O
* CC(S)(CC=N)C(=O)O, Ea = 2.40 ± 0.03 eV, ΔE -1.51 ± 0.03 eV
* C[C@@]1(S)CCN2O[C@]21O, Ea = 2.71 ± 0.03 eV, ΔE 0.45 ± 0.03 eV
* C=C1CCNOC1=O.S, Ea = 2.82 ± 0.09 eV, ΔE 0.88 ± 0.03 eV  (loss of hydrogen sulfide)
* C[C@@]1(S)C[C@H](N)OC1=O, Ea = 2.93 ± 0.03 eV, ΔE -1.98 ± 0.03 eV
* CCNOC(=O)C(C)=S, Ea = 3.84 ± 0.03 eV, ΔE 0.53 ± 0.03 eV

* * *

CCC1=C(O)[C@@H]2N[C@H]1S2
* CCC1=C(O)C([S-])[NH+]=C1, Ea = 0.31 ± 0.03 eV, ΔE -1.39 ± 0.03 eV  (ring opening)
* CCC1=C(O)C=[NH+]C1[S-], Ea = 0.42 ± 0.03 eV, ΔE -0.91 ± 0.03 eV  (ring opening)

* * *

N#C[C@@]1(CO)C[C@H]1OCN
* C=O.N=C=C1CC1OCN, Ea = 2.71 ± 0.03 eV, ΔE 2.47 ± 0.03 eV  (loss of formaldehyde)
* C/C(OCN)=C(/C#N)CO, Ea = 2.79 ± 0.09 eV, ΔE -0.46 ± 0.03 eV
* N#CC(C=O)(CO)CCN, Ea = 2.93 ± 0.03 eV, ΔE -0.70 ± 0.03 eV
* N=C1OC[C@@]12C[C@H]2OCN, Ea = 3.60 ± 0.03 eV, ΔE 0.69 ± 0.03 eV
* C=O.N#C[C@H]1C[C@H]1OCN, Ea = 4.09 ± 0.03 eV, ΔE 0.96 ± 0.03 eV  (loss of formaldehyde)
* N=C1[C@H](N)O[C@@H]2C[C@]12CO, Ea = 4.19 ± 0.03 eV, ΔE -0.07 ± 0.03 eV

* * *

CO/C(=C\N)C(C)(OC)SC
* C=S.CO/C(C)=C(/CN)OC, Ea = 1.97 ± 0.03 eV, ΔE 1.38 ± 0.04 eV